Isomers, calculated energies in kJ/mol (gas phase, no zero-point energy; best shapes found; ±3 kJ/mol)

C=C([SiH3])C(O)OCC  0
CCO/C=C(\[SiH3])CO  23
CCOCC1([SiH3])CO1  90

---

CC1C/C(=C/C(=O)O)C=CO1  0
C=C(C=C=O)CC(C)OC=O  100
C[C@H]1CC(C=C=O)=C[C@H](O)O1  103

---

C[C@]1([C@H](N)P)CCNC1  0
CCNCC(C)C(N)=P  1
CCNC/C(C)=C(\N)P  26
CCNCC(C)(P)C=N  32

---

O=C1NN[C@H]2CCOC[C@H]12  0
NN1C(=O)[C@H]2COCC[C@H]21  50
C=C(C=O)C(CC=O)NN  117
NNC1CCOCC1=C=O  128
NN1[C@H]2CCOC[C@]21C=O  156
CCOCC(=C=O)/C=N\N  163
NN1C(O)=C2COCCC21  182

---

C[C@H]1O[C@H](F)OC1=S  0
CC(C=S)OC(=O)F  4
CC(OC=O)C(F)=S  21

---

NC(=O)C1=C=CCCS1  0
NC(=O)C#CCCC=S  12
N=C([O-])C1=[S+]CCC=C1  35
N=C(O)C1=C=CCCS1  55
N=C([O-])C1=C2CCC[S+]21  199

---

C/C=C1\CC=C(N)C1  0
C[C@H]1[C@@H]2CC=C(N)[C@H]12  29
CC[C@]12CC(=N)[C@H]1C2  105
C=C[C@]12CC[C@@]1(N)C2  132

---

C=C(C)[C@H]1C[C@H](C)NCO1  0
C=C(C)[C@H]1OCN[C@@H]1CC  8
C=C(C)C(/C=C/C)OCN  61

---

C=C(SC)C(=O)Br  0
CSC(=C=O)CBr  30
CS/C(C=O)=C\Br  36
C=[S+]/C(=C/[O-])CBr  148

---

NC1CSC=CC(=O)C1  0
NC1CO/C(=C\C=S)C1  55
NC(C=O)C/C=C/C=S  84
C/C(=C/C=S)OCC=N  126
CO/C(=C\C=S)CC=N  136
C=C(/C=C\S)OCC=N  144